Computed activation energies (electronic energies, gas phase; from a machine-learned potential)

O=C(O)C=S
- O=C1OC1S: barrier 37 ± 1 kcal/mol
- O[C@]12O[C@H]1S2: barrier 72 ± 1 kcal/mol
- OC(O)=C=S: barrier 74 ± 2 kcal/mol
- C=S.O=C=O: barrier 74 ± 1 kcal/mol